Calculated reaction energies (gas phase, electronic energies; closed-shell steps only; ±1.3 kcal/mol)

Reactant: N#Cc1ccc(CC(N=O)c2ccncc2)cc1
Product: N#Cc1ccc(CC2=NO[C@H]3C=NC=C[C@@H]23)cc1
Reaction energy: 4.5 kcal/mol